Loss of hydrogen, calculated barrier and reaction energy (gas phase, electronic energies; products apart; closed-shell steps only)

barrier, reaction energy in kcal/mol
C=C(N)CP → C=C(N)C=P.[H][H]: 102 ± 2, +32 ± 1
CCSN[SiH3] → C1CSN[SiH2]1.[H][H]: 76 ± 1, +14 ± 1
O[C@]1([C@@H]([SiH3])CCl)CNO1 → O[C@]12CN(O1)[SiH2][C@H]2CCl.[H][H]: 59 ± 1, +13 ± 1
CP/C=C(\N)SC → C/P=C\C(=N)SC.[H][H]: 55 ± 1, +31 ± 1
C=CC(N)CN(N)CF → C=CC(N)/C=[N+](\[NH-])CF.[H][H]: 74 ± 1, +51 ± 1
COC(S)CCl → COC(=S)CCl.[H][H]: 80 ± 1, +21 ± 1
C[Si](C)(C)C(O)CS → C[Si](C)(C)C(O)C=S.[H][H]: 83 ± 1, +30 ± 1
C[Si](C)(C)C(O)CB(O)O → C[Si](C)(C)C(=O)CB(O)O.[H][H]: 87 ± 1, +27 ± 1
CNC(F)(F)C(C)S → CNC(F)(F)C(C)=S.[H][H]: 84 ± 1, +36 ± 1
C[Si](C)(C)C(O)CCl → C[Si](C)(C)C(=O)CCl.[H][H]: 94 ± 1, +28 ± 1
C/N=C(\C)NCO → C/N=C(\C)NC=O.[H][H]: 88 ± 1, +17 ± 1
CC(C)C(N)C(C)C → CC(C)C(=N)C(C)C.[H][H]: 99 ± 1, +27 ± 1